Calculated reaction energies (electronic energies, gas phase; products apart; from a machine-learned potential, ±0.7 kcal/mol)

From CCC(/N=C\CO)C(N)=O

| product | reaction energy (kcal/mol) |
|---|---|
| CCC(/N=C\CO)C(=N)O | 13 |
| CCC1=N[C@H](CO)O[C@H]1N | 2 |
| CC/C=N/CCO.N=C=O | 12 |
| CCC1=C(N)OC(CO)N1 | 16 |